Lowest calculated barriers found (electronic energies, gas phase; from a machine-learned potential, ±0.8 kcal/mol)

From C=C1O[C@@H]2C=C(C)O[C@@]1(F)C2
→ C[C@]12C=CC[C@](F)(O1)C(=O)C2: ΔE = -17 kcal/mol; barrier 36 kcal/mol  ([3,3] sigmatropic shift)
→ C=C(F)C(=C)O/C=C\C(C)=O: ΔE = +19 kcal/mol; barrier 64 kcal/mol
→ CC(=O)[C@H]1CC2=C(F)C[C@@H]1O2: ΔE = +45 kcal/mol; barrier 73 kcal/mol  ([3,3] sigmatropic shift)
→ C=C1OC(CC(C)=O)C=C1F: ΔE = +1 kcal/mol; barrier 74 kcal/mol
→ C=C=C[C@@H]1C[C@@](O)(F)C(=C)O1: ΔE = +24 kcal/mol; barrier 84 kcal/mol
→ C#C[C@]1(F)C[C@H](O)C=C(C)O1: ΔE = +24 kcal/mol; barrier 88 kcal/mol